Lowest calculated barriers found (gas phase, no zero-point energy; products apart, ions in contact)

C#CC1CN1Br

| product | barrier (kJ/mol) | reaction energy (kJ/mol) |
|---|---|---|
| C#CC=[N+]=C.[Br-] | 158 ± 2 | 48 ± 2 |
| C#CC/C=N/Br | 199 ± 9 | -84 ± 2 |
| C#C/C(C)=N\Br | 247 ± 9 | -101 ± 2 |

COC1CN1Cl

| product | barrier (kJ/mol) | reaction energy (kJ/mol) |
|---|---|---|
| C=NC(Cl)OC | 148 ± 2 | -137 ± 2 |
| CN(Cl)CC=O | 294 ± 2 | -90 ± 2 |
| CON1CC1Cl | 329 ± 2 | 42 ± 2 |

COc1ccc(N2CC2S)cc1

| product | barrier (kJ/mol) | reaction energy (kJ/mol) |
|---|---|---|
| COc1ccc(NCC=S)cc1 | 134 ± 4 | -47 ± 4 |
| COC1=CC/C(=N\CC=S)C=C1 | 137 ± 4 | 43 ± 4 |
| [CH2-]/[N+](=C\S)c1ccc(OC)cc1 | 179 ± 4 | 72 ± 4 |
| COc1ccc(/N=C(/C)S)cc1 | 240 ± 9 | -111 ± 4 |

C#CCC1CN1F

| product | barrier (kJ/mol) | reaction energy (kJ/mol) |
|---|---|---|
| C#CCC(F)N=C | 184 ± 2 | -227 ± 2 |
| C#CCC1=NC1.F | 234 ± 2 | -95 ± 2 |
| FN1C=C2CC2C1 | 235 ± 9 | 32 ± 2 |
| C#CCC1C=N1.F | 237 ± 3 | -85 ± 2 |
| C=C=C.FN1C=C1 | 299 ± 2 | 200 ± 2 |
| C#CCN1CC1F | 338 ± 3 | -146 ± 2 |

CC(C)C1CN1Oc1ccccc1

| product | barrier (kJ/mol) | reaction energy (kJ/mol) |
|---|---|---|
| CC(C)C1=NC1.O=C1C=CC=CC1 | 169 ± 4 | 32 ± 4 |

C[Si](C)(C)C1CN1CC(=O)O

| product | barrier (kJ/mol) | reaction energy (kJ/mol) |
|---|---|---|
| C=CN(CC(=O)O)[Si](C)(C)C | 212 ± 9 | -127 ± 3 |
| CN1CC1[Si](C)(C)C.O=C=O | 329 ± 3 | -22 ± 3 |
| C[Si](C)(C)C1CN1C=C=O.O | 337 ± 3 | 177 ± 3 |
| C=C(O)O.C[Si](C)(C)C1C=N1 | 346 ± 3 | 215 ± 3 |

Nc1ccc(C2CN2Cl)cc1

| product | barrier (kJ/mol) | reaction energy (kJ/mol) |
|---|---|---|
| C=NC(Cl)c1ccc(N)cc1 | 145 ± 3 | -130 ± 3 |
| Nc1ccc(/C=N\CCl)cc1 | 145 ± 3 | -136 ± 3 |
| C/C(=N/Cl)c1ccc(N)cc1 | 239 ± 9 | -93 ± 3 |
| Cl.Nc1ccc(C2C=N2)cc1 | 247 ± 9 | 4 ± 3 |
| NC1=CC/C(=C\C=N\Cl)C=C1 | 261 ± 3 | 31 ± 3 |

CC(=O)OC1CN1c1ccco1

| product | barrier (kJ/mol) | reaction energy (kJ/mol) |
|---|---|---|
| CC(=O)OC/C=N\c1ccco1 | 184 ± 9 | -67 ± 4 |
| CC(=O)O[C@H]1C[C@H]2C=CC(=N1)O2 | 253 ± 9 | 70 ± 4 |
| C=C=O.OC1CN1c1ccco1 | 322 ± 4 | 157 ± 4 |
| CC(=O)O[C@]12CN1[C@]21C=CCO1 | 356 ± 4 | 120 ± 4 |